Retro-[2+2] cycloaddition: 12 computed examples (gas phase, electronic energies; products apart; closed-shell steps only)

reaction energy, barrier in kcal/mol
C[C@]12CN=CC[C@H]1C[C@H]2O → C=CO.CC1=CCC=NC1: 18.8 ± 0.7, 67.3 ± 2.1
C[C@]1(C=S)CO[C@@H]1N → C/C(C=S)=C\N.C=O: 3.1 ± 0.6, 36.7 ± 0.6
CO[C@H]1[C@@H](BN)CN1C → C=NC.CO/C=C\BN: 13.8 ± 0.6, 63.6 ± 2.1
CSC(C)(C)C1=CCO1 → C#CC(C)(C)SC.C=O: 22.7 ± 0.6, 75.8 ± 0.7
O=C1ONC1(Cl)Br → N=C(Cl)Br.O=C=O: -60.8 ± 0.5, 33.0 ± 0.6
NC1(Cl)C=NO1 → C#N.NC(=O)Cl: -59.0 ± 0.4, 37.5 ± 0.5
C=C(C)C(=O)[C@H]1N[C@@H](C)O1 → C=C(C)C(=O)C=O.CC=N: 5.6 ± 0.7, 35.0 ± 0.7
C[C@]1(C=S)CO[C@@H]1N → C=C(C)C=S.NC=O: -12.2 ± 0.6, 27.1 ± 0.6
ClC1COO1 → C=O.O=CCl: -59.8 ± 0.3, 25.1 ± 2.1
CCN1SCC1O → C=S.CC/N=C\O: 10.9 ± 0.5, 57.0 ± 0.5
C[C@H]1[C@H](F)[C@](C)(N)N1S → C/C(N)=C/F.C/C=N/S: 17.0 ± 0.6, 51.5 ± 0.7
C/C(=C/C1CCN1)ON → C=C/C=C(/C)ON.C=N: 10.5 ± 0.6, 60.8 ± 2.1